Calculated relative energies of isomers, eV (electronic energies, gas phase; best shapes found; ±0.03 eV)

CC1([SiH3])C=CC(F)(F)C1  0.00
C[C@]1([SiH3])CC(F)=C[C@@H]1F  0.40
C[C@]12C[C@](F)(C[C@@H]1F)[SiH2]2  0.51
F[C@H]1[C@H]2C[C@]1([SiH3])C[C@H]2F  0.85
C=C(F)CC(F)C(=C)[SiH3]  1.10
C[C@]1([SiH3])[C@@H]2[C@H](F)[C@@H]2[C@@H]1F  1.78